Calculated relative energies of isomers, kcal/mol (gas phase, no zero-point energy; best shapes found; ±0.7 kcal/mol)

| isomer | energy |
|---|---|
| CP(C)C1=CC(Br)CCO1 | 0 |
| CP(C)/C=C/C(Br)CC=O | 9 |
| CP(C)/C=C\C(Br)CC=O | 10 |
| C=COC(/C=C/Br)P(C)C | 30 |